Calculated reactions and barriers (gas phase, electronic energies; products in contact; closed-shell steps only)

CC[C@@H]1N(C)C(=O)[O:1][C@:2]1(C)[OH:3]>>CCC(N(C)C(=O)[OH:1])[C:2](C)=[O:3]
broken O1–C2, O3–H4; formed O1–H4
Ea = 50.3 ± 0.8 kcal/mol; ΔE 4.7 ± 0.8 kcal/mol

CC[C@@H]1N(C)C(=[O:1])[O:2][C@@:3]1(O)[CH3:4]>>CCC(N(C)C([OH:1])=[O:2])[C:3](O)=[CH2:4]
broken O2–C3, C4–H5; formed O1–H5
Ea = 68.0 ± 0.8 kcal/mol; ΔE 18.2 ± 0.8 kcal/mol

CC[C@H:1]1N(C)C(=O)O[C@@:2]1(C)[OH:3]>>CC[CH2:1]N(C)C(=O)O[C:2](C)=[O:3]
broken C1–C2, O3–H4; formed C1–H4
Ea = 88.2 ± 0.8 kcal/mol; ΔE 5.2 ± 0.8 kcal/mol

CC[C@@H:1]1N(C)C(=O)O[C@:2]1(C)[OH:3]>>CC[C@@:1]1([OH:3])N(C)C(=O)O[C@@H:2]1C
broken C1–H4, C2–O3; formed C1–O3, C2–H4
Ea = 99.9 ± 0.8 kcal/mol; ΔE 1.3 ± 0.8 kcal/mol

CC[C@H]1[C@@](C)(O)O[C:3](=O)[N:1]1[CH3:2]>>CC[C@@H]([C@@](C)(O)O[CH:3]=O)[N:1]=[CH2:2]
broken N1–C3, C2–H4; formed C3–H4
Ea = 103.1 ± 0.8 kcal/mol; ΔE 30.8 ± 0.8 kcal/mol

* * *

CP1CC[C:1]2(C[NH:2]2)[O:3]1>>CP(CC[C:1]1=[N:2]C1)[OH:3]
broken C1–O3, N2–H4; formed O3–H4
Ea = 56.1 ± 0.6 kcal/mol; ΔE 14.6 ± 0.6 kcal/mol

CP1CC[C:1]2(O1)[CH2:2][NH:3]2>>CP1CC/[C:1](=[N:3]/[CH3:2])O1
broken C1–C2, N3–H4; formed C2–H4
Ea = 62.3 ± 0.6 kcal/mol; ΔE -19.7 ± 0.6 kcal/mol

CP1C[CH2:1][C:2]2(C[NH:3]2)O1>>CP1C[CH:1]=[C:2](C[NH2:3])O1
broken C1–H4, C2–N3; formed N3–H4
Ea = 63.1 ± 0.6 kcal/mol; ΔE -13.2 ± 0.6 kcal/mol

CP1CC[C:1]2(O1)[CH2:2][NH:3]2>>CP1CC/[C:1](=[N:3]\[CH3:2])O1
broken C1–C2, N3–H4; formed C2–H4
Ea = 63.3 ± 0.6 kcal/mol; ΔE -16.6 ± 0.6 kcal/mol

C[P:1]1CC[C:2]2(C[NH:3]2)[O:4]1>>C[P:1]1CC[C:2](=[O:4])C[NH:3]1
broken P1–O4, C2–N3; formed P1–N3
Ea = 74.4 ± 0.6 kcal/mol; ΔE -16.9 ± 0.6 kcal/mol

CP1C[CH2:1][C:2]2(C[NH:3]2)O1>>CP(C[CH3:1])O[C:2]1=[N:3]C1
broken C1–C2, N3–H4; formed C1–H4
Ea = 102.0 ± 0.6 kcal/mol; ΔE 23.1 ± 0.6 kcal/mol

* * *

C[O+]=C1C=CC(=[CH:3][CH2:2][CH3:1])C=C1>>C[O+]=C1C=CC(=[CH2:3])C=C1.[CH2:1]=[CH2:2]
broken C1–H4, C2–C3; formed C3–H4
Ea = 43.0 ± 0.4 kcal/mol; ΔE 38.2 ± 0.4 kcal/mol

C[O+]=C1C=CC(=[CH:3][CH2:2][CH3:1])C=C1>>C[O+]=C1C=CC(=[C:3]([CH3:1])[CH3:2])C=C1
broken C1–C2, C3–H4; formed C1–C3, C2–H4
Ea = 52.2 ± 2.0 kcal/mol; ΔE -4.9 ± 0.4 kcal/mol

CC[CH:1]=C1C=CC(=[O+]C)C=[CH:2]1>>CC[CH2:1]C1=[C:2]=C/C(=[O+]\C)C=C1
broken C2–H3; formed C1–H3
Ea = 82.1 ± 0.5 kcal/mol; ΔE 61.6 ± 0.5 kcal/mol